Loss of ammonia, calculated barrier (gas phase, electronic energies; closed-shell steps only)

(barrier; kcal/mol)
NC(O)Cc1ccc(Cl)cc1 | N.O=CCc1ccc(Cl)cc1 | 41.0 ± 0.8
COC(=O)C(C)(N)O | C=C(O)C(=O)OC.N | 73.8 ± 0.6
CC(N)(O)O | CC(=O)O.N | 37.1 ± 0.4
NC(N)(O)/C(Br)=C\F | N.NC(=O)/C(Br)=C\F | 37.9 ± 0.6
CC(C)(C)C(N)(O)CB(O)O | CC(C)(C)C(=O)CB(O)O.N | 38.9 ± 0.8
CC(N)(O)CCl | CC(=O)CCl.N | 40.2 ± 0.4
Nc1ccc(C(N)(O)CC=O)cc1 | N.Nc1ccc(C(=O)CC=O)cc1 | 37.8 ± 0.9
CC(C)(C)CC(N)(O)CCl | CC(C)(C)CC(=O)CCl.N | 37.6 ± 0.7
C#CC1(N)C=CCC1 | C#CC1=CC=CC1.N | 65.8 ± 0.6
NC(O)CCc1ccccc1 | N.O=CCCc1ccccc1 | 41.7 ± 0.8